Computed reactions and their energies (gas phase, no zero-point energy; products apart; from a machine-learned potential, ±1.7 kJ/mol)

C[C@@H](CO)[C@H:2](C=[CH2:1])[O:3][CH2:4]C → CC(CO)/[CH:2]=C/[CH3:1].C[CH:4]=[O:3] (loss of acetaldehyde): broken C2–O3, C4–H5; formed C1–H5; ΔE +8 kJ/mol

CCO[C@H]([C@@H](C)C[OH:3])[CH:2]=[CH2:1] → CCO[C@@H]1[C@@H](C)C[O:3][CH2:1][CH2:2]1 (rearrangement): broken O3–H4; formed C1–O3, C2–H4; ΔE -61 kJ/mol

C=[CH:1][C@H:2](OCC)[C@@H:3](C)CO → C=[CH2:1].CCO/[CH:2]=[C:3](\C)CO (loss of ethylene): broken C1–C2, C3–H4; formed C1–H4; ΔE +95 kJ/mol

C[C@@H](CO)[C@@H](O[CH2:3]C)[CH:2]=[CH2:1] → C[C@@H](CO)[C@H]1O[C@H:3](C)[C@@H:2]1[CH3:1] (rearrangement): broken C3–H4; formed C1–H4, C2–C3; ΔE -29 kJ/mol